Lowest calculated barriers found (gas phase, no zero-point energy; reactants and products apart; closed-shell steps only; machine-learned potential)

reaction, barrier, reaction energy (kcal/mol)
C=C(C)NC(S)Cl -> C=C(C)NC=S.Cl | 17.9 ± 0.5 | 0.9 ± 0.5
C=C(C)NC(S)Cl -> C=C(C)/N=C/S.Cl | 27.8 ± 0.5 | 12.0 ± 0.5
C=C(C)NC(S)Cl -> CC(C)=[NH+]C([S-])Cl | 35.6 ± 0.5 | 13.8 ± 0.5
C=C(C)NC(S)Cl -> C=C(C)[NH2+]C([S-])Cl | 36.0 ± 0.5 | 25.1 ± 0.5
C=C(C)NC(S)Cl -> CC(C)=NC(S)Cl | 66.2 ± 0.5 | -0.7 ± 0.5
CC(C)ON(C)/C=C/P -> C/N=C\CP.CC(C)=O | 38.2 ± 0.7 | -27.5 ± 0.6
CC(C)ON(C)/C=C/P -> C=N/C=C/P.CC(C)O | 63.3 ± 0.6 | -14.1 ± 0.6
CCO/C=C(/C=O)OCC -> C=C.CCOC(C=O)C=O | 50.4 ± 0.4 | 18.0 ± 0.4
CCO/C=C(/C=O)OCC -> C=C.CCOCC(=O)C=O | 50.6 ± 0.4 | 16.3 ± 0.4
CCO/C=C(/C=O)OCC -> CCOC1CCO/C1=C/O | 85.6 ± 0.4 | -5.5 ± 0.4
NN=C=NC(N)=C=S -> N/N=C1/N=C(N)C1=S | 16.0 ± 0.6 | -22.8 ± 0.6
NN=C=NC(N)=C=S -> N#C/N=C(/N)C(N)=S | 34.9 ± 0.6 | -77.8 ± 0.6
NN=C=NC(N)=C=S -> N=C(C#[S+])[N-]/C=N/N | 53.0 ± 0.6 | 19.9 ± 2.1
CC#CC(C)(OC)C(=O)ON -> C=C(C#CC)C(=O)ON.CO | 67.5 ± 0.8 | 12.3 ± 0.8
CC#CC(C)(OC)C(=O)ON -> C=C=C=C(C)OC.NOC=O | 77.3 ± 0.8 | 28.2 ± 0.8
CSCC1C=C(N)O1 -> CSC/C=C/C(N)=O | 19.8 ± 0.6 | -37.1 ± 0.6
CSCC1C=C(N)O1 -> C#CN.CSCC=O | 56.2 ± 0.6 | 25.5 ± 0.6
CSCC1C=C(N)O1 -> CS/C=C/CC(N)=O | 65.1 ± 0.6 | -36.2 ± 0.6
C#C[C@H](CC)[Si@@H](C)NC -> C=C=CCC.C=[SiH]NC | 66.8 ± 0.6 | 50.8 ± 0.6
C[C@H](ON)[C@](C)(Cl)Br -> Br.C/C(Cl)=C(/C)ON | 50.4 ± 0.6 | 16.8 ± 0.6
C[C@H](ON)[C@](C)(Cl)Br -> Br.C=C(Cl)C(C)ON | 51.9 ± 0.6 | 18.4 ± 0.6
C[C@H](ON)[C@](C)(Cl)Br -> C=C(Br)C(C)ON.Cl | 54.0 ± 0.6 | 16.9 ± 0.6
C[C@H](ON)[C@](C)(Cl)Br -> C/C(Br)=C(\C)ON.Cl | 56.9 ± 0.6 | 16.3 ± 0.6
C[C@H](ON)[C@](C)(Cl)Br -> C=CC(C)(Cl)Br.NO | 65.3 ± 0.6 | 19.3 ± 0.6
C=CCC(O)=S.CC1(F)OC1=O -> C[C@]1(F)C[C@H](CC(O)=S)OC1=O | 20.1 ± 0.8 | -57.9 ± 0.8
CC(=C=C(C)[C@H](C)S)[C@H](C)F -> CC#C[C@H](C)[C@H](C)F.CC=S | 43.1 ± 0.8 | 23.6 ± 0.8
CC(=C=C(C)[C@H](C)S)[C@H](C)F -> C=CS.CC#C[C@@H](C)[C@H](C)F | 60.0 ± 0.8 | 26.8 ± 0.8
CC(=C=C(C)[C@H](C)S)[C@H](C)F -> C=CF.CC#C[C@H](C)[C@H](C)S | 64.5 ± 0.8 | 30.1 ± 0.8
CC(=C=C(C)[C@H](C)S)[C@H](C)F -> CC=C=C(C)C(C)F.CC=S | 77.3 ± 0.8 | 25.4 ± 0.8
C=C(NN)N1CN1 -> NNC1=NCNC1 | 33.0 ± 2.1 | -53.8 ± 0.5
C=C(NN)N1CN1 -> C/C(=N/N)N1CN1 | 59.6 ± 0.5 | -12.0 ± 0.5
C/N=C1/CC1C -> C=NC(=C)CC | 51.8 ± 2.0 | -18.8 ± 0.4